Calculated reactions (electronic energies, gas phase; closed-shell steps only)

Start: N=N[Si]1(Br)CCOC(=O)O1

| product | barrier (eV) | kind |
|---|---|---|
| N#N.O[C-]1OCC[Si](Br)=[O+]1 | 1.78 ± 0.03 | loss of nitrogen |
| N#N.O=C1OCC[Si-](Br)[OH+]1 | 1.88 ± 0.03 | loss of nitrogen |
| N#N.O=C1OCC[SiH](Br)O1 | 1.91 ± 0.03 | loss of nitrogen |
| C=C.N=N[Si](=O)Br.O=C=O | 2.02 ± 0.03 |  |
| O[C@@]12N=N[Si@@](Br)(CCO1)O2 | 2.31 ± 0.03 |  |
| O=C=O.[O-][Si]1(Br)CC[NH+]=N1 | 2.64 ± 0.03 | loss of carbon dioxide |
| C=C[Si](Br)(N=N)OC(=O)O | 3.08 ± 0.03 |  |

Start: CCSN(CC)CC(=O)CC

| product | barrier (eV) | kind |
|---|---|---|
| C=C.CCC(=O)CN(S)CC | 2.57 ± 0.04 | loss of ethylene |
| C=C.CCSNCC(=O)CC | 3.42 ± 0.03 | loss of ethylene |
| CCSN(CC)CC(C)C=O | 3.44 ± 0.03 |  |

Start: C[C@@H]1[C@@H](Cl)C[C@]1(C)F

| product | barrier (eV) | kind |
|---|---|---|
| CC1=CCC1(C)F.Cl | 2.62 ± 0.02 | loss of hydrogen chloride |
| C[C@@H]1C=C[C@]1(C)F.Cl | 2.72 ± 0.02 | loss of hydrogen chloride |
| C=C1C[C@H](Cl)[C@H]1C.F | 2.78 ± 0.02 | loss of hydrogen fluoride |
| C[C@H](Cl)[C@H]1C[C@]1(C)F | 2.92 ± 0.02 |  |
| C[C@H]1C[C@H](Cl)[C@@]1(C)F | 3.54 ± 0.02 |  |

Start: CNC(=O)/C(C#N)=N/CN

| product | barrier (eV) | kind |
|---|---|---|
| CNC(=O)C(=C=N)/N=C/N | 2.27 ± 0.03 | [1,5] hydrogen shift |
| CNC(=O)C1=NCNC1=N | 2.79 ± 0.03 |  |
| CN/C(O)=C(C#N)/N=C/N | 3.09 ± 0.03 | [1,5] hydrogen shift |
| CNC(=O)/C=N/CNC#N | 3.93 ± 0.03 |  |

Start: CC1=CNC(C)(S)O1

| product | barrier (eV) | kind |
|---|---|---|
| CC(=S)N/C=C(/C)O | 1.16 ± 0.03 |  |
| CC1=C[NH2+]C(C)([S-])O1 | 1.30 ± 0.03 | [1,3] hydrogen shift |
| C[C@@H]1C=[NH+][C@@](C)([S-])O1 | 1.53 ± 0.03 | [1,4] hydrogen shift |
| CC(=O)CNC(C)=S | 1.54 ± 0.03 |  |

Start: COC(=C=S)SC(C)C

| product | barrier (eV) | kind |
|---|---|---|
| C=CC.COC(=S)C=S | 1.85 ± 0.03 | loss of propene |
| C=O.CC(C)SC#CS | 2.17 ± 0.03 | loss of formaldehyde |
| CC(C)=S.COC#CS | 2.24 ± 0.03 |  |
| CO[C@]12S[C@H](C)C[C@H]1S2 | 2.25 ± 0.03 |  |
| C=CC.COC(S)=C=S | 2.67 ± 0.03 | loss of propene |

Start: CCC1=C(N)SC(C)=CC1

| product | barrier (eV) | kind |
|---|---|---|
| CCC(=C=N)C/C=C(/C)S | 2.67 ± 0.03 |  |
| C.C=C1CC=C(C)SC1=N | 2.98 ± 0.03 | loss of methane |
| C[C@@H]1SC(N)=C2CC[C@@H]1C2 | 4.89 ± 0.03 |  |

Start: C[C@@]12C(=S)[C@@H]1O[C@H]2Br

| product | barrier (eV) | kind |
|---|---|---|
| CC1=C([S-])C=[O+]C1Br | 0.02 ± 0.02 | ring opening |
| CC1=CC1=S.O=CBr | 2.11 ± 0.09 | retro-[2+2] cycloaddition |